Loss of water: 6 computed examples (electronic energies, gas phase; products apart; closed-shell steps only; from a machine-learned potential, ±2 kJ/mol)

(reaction energy, barrier; kJ/mol)
C=C1[C@H](Cl)[C@@](N)(O)[C@@]1(C)Cl | C=C1[C@H](Cl)C(=N)[C@@]1(C)Cl.O | 77 | 259
C=C(CNO)NCF | C=C(C=N)NCF.O | -124 | 261
CC/C(=N\CS)NC(C)NO | CC/C(=N\CS)NC(C)=N.O | -127 | 276
CCC(C)(O)C[SiH2]O | C=C(CC)C[SiH2]O.O | 64 | 290
C=C(C#COCCO)CC | C=COC#CC(=C)CC.O | 49 | 316
C[C@]1(Br)CC[C@H]1O | CC1(Br)C=CC1.O | 85 | 318